Loss of formaldehyde, calculated barrier and reaction energy (gas phase, no zero-point energy; products apart; closed-shell steps only)

(barrier, reaction energy; kcal/mol)
C[C@@H]1C[SiH2]O[C@@](C)(CO)C1 | C=O.C[C@@H]1C[SiH2]O[C@H](C)C1 | 95.1 ± 0.7 | +21.4 ± 0.7
CC1CONC1(C)C | C/C=C(\C)NC.C=O | 77.7 ± 0.6 | +1.6 ± 0.6
C=CP(CO)C(F)=C=CF | C/C=P/C(F)=C=CF.C=O | 38.6 ± 0.7 | +16.7 ± 0.7
C=C1CNOCS1 | C=C1SC1N.C=O | 70.9 ± 0.5 | -2.3 ± 0.5
COO/C=C(\SC#N)C(C)C | C=O.CC(C)C(C=O)SC#N | 18.1 ± 0.8 | -52.3 ± 0.8
C=C1CP[C@@H](C)C[C@H]1CO | C=C1CCC(C)PC1.C=O | 97.6 ± 0.7 | +18.6 ± 0.7
C/C=C(\Cl)OOC | C=O.CCC(=O)Cl | 8.3 ± 0.5 | -65.9 ± 0.5
CC(CO)CPN | C=O.CCCPN | 92.8 ± 0.5 | +19.4 ± 0.5
CC/C(O)=C(/OC)C(N)OC | C=O.CCC(O)/C(=C\N)OC | 74.5 ± 2.2 | +17.3 ± 0.8
C=C(C)C(P)(C=O)CO | C=C(C)C(=P)CO.C=O | 62.7 ± 0.7 | +26.7 ± 0.6
C=C=C1NCOC1(C)C | C=C1C(=N)C1(C)C.C=O | 66.9 ± 0.6 | +39.6 ± 0.6
C=C(C)C(P)(C=O)CO | C=C(C)/C(P)=C/O.C=O | 38.8 ± 0.6 | +21.9 ± 0.7
CCC#CC(CN)OC | C=O.CCC=C=CCN | 50.2 ± 0.7 | +12.5 ± 0.6
CC(Cl)COCO | C=O.CC(Cl)CO | 48.8 ± 0.5 | +15.2 ± 0.5
C=CC1=C(O)C1(C)OC | C=CC1=C(C)C1O.C=O | 46.1 ± 0.5 | +9.9 ± 0.4
C=C(CO)[SiH2]OC | C=C([SiH3])CO.C=O | 80.0 ± 0.5 | +48.7 ± 0.5
CC(O)(O)C#CC(=C=O)CO | C=O.CC(O)(O)C=C=C=C=O | 51.0 ± 0.5 | +22.8 ± 0.5